Computed reactions and their energies (gas phase, no zero-point energy; reactants and products apart; ±3 kJ/mol)

Start: COC(=O)CC(C)(C)C.O=CO
- COC(O)(CC(C)(C)C)OC=O: ΔE = +25 kJ/mol  (addition)

Start: [N-]=[N+]=Nc1ccc([N+](=O)[O-])o1
- N#C/C=C\C(=O)[N+](=O)[O-].N#N: ΔE = -215 kJ/mol  (loss of nitrogen)
- [N-]=[N+]=NC12C=CC(=[N+]([O-])O1)O2: ΔE = +298 kJ/mol  (ring closure (ring of 5))

Start: C=P.COC(=O)CC1CCC1
- CO/C(=C/C1CCC1)OPC: ΔE = -33 kJ/mol  (addition)
- C=POC(CC1CCC1)OC: ΔE = -42 kJ/mol  (addition)
- C=PC(O)(CC1CCC1)OC: ΔE = +27 kJ/mol  (addition)
- C=POC.O=CCC1CCC1: ΔE = +14 kJ/mol
- COC(=O)C[C@H]1C[C@@H](CP)C1: ΔE = -112 kJ/mol  (addition)